Lowest calculated barriers found (gas phase, electronic energies; relative to separate molecules)

**C=CPC.NC#CON**
* CPC(C)C(=C=N)ON, barrier 23.2 ± 0.6 kcal/mol, reaction energy -45.1 ± 0.6 kcal/mol  (addition)
* C/P=C/C/C(=C/N)ON, barrier 26.3 ± 0.7 kcal/mol, reaction energy -55.9 ± 0.6 kcal/mol  (addition)


**C=CC(=S)C(=C)N=O**
* C=C1C([S-])=CC[N+]1=O, barrier 26.7 ± 2.1 kcal/mol, reaction energy -3.9 ± 2.1 kcal/mol  (ring closure (ring of 5))
* C=CC(=S)C1=NOC1, barrier 27.9 ± 0.7 kcal/mol, reaction energy -8.0 ± 0.6 kcal/mol  (ring closure (ring of 4))
* O=[N+]=C1CCC=C1[S-], barrier 37.5 ± 2.1 kcal/mol, reaction energy -3.8 ± 2.1 kcal/mol  (ring closure (ring of 5))